Calculated reactions, lowest barriers found (gas phase, electronic energies; products apart; closed-shell steps only)

product, reaction energy, barrier (eV)

From CCOC(S)(Br)CO
Br.CCOC(=S)CO	0.12 ± 0.03	0.87 ± 0.02  (loss of hydrogen bromide)
CCO.OCC(=S)Br	0.77 ± 0.02	1.79 ± 0.02  (loss of ethanol)
CCBr.O=C(S)CO	-0.13 ± 0.02	2.17 ± 0.03

From O=C(O)C/C=C/c1ccc(F)cc1
O=C1CCC(c2ccc(F)cc2)O1	-0.25 ± 0.04	3.03 ± 0.04
C/C=C/c1ccc(F)cc1.O=C=O	-0.26 ± 0.04	3.26 ± 0.04  (loss of carbon dioxide)

From CC(=C=O)[C@](C)(O)[C@@H](F)SS
CC(=O)C(F)SS.CC=C=O	0.56 ± 0.03	2.65 ± 0.03
C.CC(=C=O)C(=O)C(F)SS	0.09 ± 0.03	3.78 ± 0.03  (loss of methane)

From C#CO[C@H]1C[C@H]1CC
C=C=O.CCC1C=C1	0.33 ± 0.01	1.97 ± 0.01  (loss of ketene)
C#CO/C=C(/C)CC	-0.42 ± 0.01	3.13 ± 0.02